Easiest reactions found, calculated (gas phase, electronic energies; products apart)

C#C/C=[O+]\[O-]

| product | reaction energy (kcal/mol) | barrier (kcal/mol) | kind |
|---|---|---|---|
| C1=COOC=1 | -19.5 ± 0.2 | 8.6 ± 0.2 | ring closure (ring of 5) |
| C#CC1OO1 | -20.5 ± 0.2 | 23.9 ± 0.2 | ring closure (ring of 3) |

---

[O-]/[O+]=C\C1CO1

| product | reaction energy (kcal/mol) | barrier (kcal/mol) | kind |
|---|---|---|---|
| C1OC1C1OO1 | -24.3 ± 0.2 | 19.4 ± 0.3 | ring closure (ring of 3) |
| OO/C=C1\CO1 | -11.2 ± 0.2 | 23.5 ± 0.2 | [1,4] hydrogen shift |
| C1=COOCO1 | -44.4 ± 0.2 | 30.7 ± 0.3 | [1,4] shift of a group |
| C=O.O=CC=O | -87.3 ± 0.2 | 31.4 ± 0.2 | loss of formaldehyde |
| O=C/C=C\OO | -50.4 ± 0.2 | 31.8 ± 2.0 |  |
| C1=COO1.C=O | -4.5 ± 0.2 | 34.6 ± 0.2 | loss of formaldehyde |

---

C/C=[O+]\[O-]

| product | reaction energy (kcal/mol) | barrier (kcal/mol) | kind |
|---|---|---|---|
| C=COO | -18.8 ± 0.2 | 18.9 ± 0.2 | [1,4] hydrogen shift |
| C=O.C=O | -59.3 ± 0.2 | 78.1 ± 0.3 | loss of formaldehyde |

---

CS(=O)/C=[O+]/[O-]

| product | reaction energy (kcal/mol) | barrier (kcal/mol) | kind |
|---|---|---|---|
| CS(=O)C1OO1 | -28.7 ± 0.4 | 14.8 ± 0.5 | ring closure (ring of 3) |
| O=S1CC1OO | -33.9 ± 0.4 | 30.2 ± 0.4 |  |
| CSOC1OO1 | -39.4 ± 0.5 | 30.7 ± 0.4 |  |